Calculated reactions, lowest barriers found (electronic energies, gas phase; reactants and products apart; from a machine-learned potential, ±0.9 kcal/mol)

Reactions of CC(=O)OC(=O)Cc1ccc(Cl)cc1.O=CO

| product | barrier (kcal/mol) | reaction energy (kcal/mol) | kind |
|---|---|---|---|
| CC(=O)OC(O)(Cc1ccc(Cl)cc1)OC=O | 38.7 | -6.3 | addition |
| CC(=O)O.O=COC(=O)Cc1ccc(Cl)cc1 | 41.4 | +0.7 |  |
| CC(=O)OC(=O)CC1=CC(C(=O)O)C(Cl)=CC1 | 59.9 | +5.7 | addition |
| CC(=O)OC(=O)OC=O.Cc1ccc(Cl)cc1 | 81.4 | +10.5 |  |

---

Reactions of CC(=O)OC(=O)CC#N.O=CO

| product | barrier (kcal/mol) | reaction energy (kcal/mol) | kind |
|---|---|---|---|
| CC(=O)OC(=O)CC(=N)OC=O | 23.0 | -1.8 | addition |
| CC(=O)O.N#CC=C=O.O=CO | 34.8 | +23.3 | loss of acetic acid |

---

Reactions of C#[N+][O-].COc1ccc(CC(=O)OC(C)=O)cc1

| product | barrier (kcal/mol) | reaction energy (kcal/mol) | kind |
|---|---|---|---|
| COc1ccc(CC(=O)O/C=N\OC(C)=O)cc1 | 27.9 | -31.3 |  |

---

Reactions of C#[N+][O-].CC(=O)OC(=O)Cc1ccccc1

| product | barrier (kcal/mol) | reaction energy (kcal/mol) | kind |
|---|---|---|---|
| CC(=O)O/N=C\OC(=O)Cc1ccccc1 | 29.2 | -30.6 |  |

---

Reactions of C#[N+][O-].COCCC(=O)OC(C)=O

| product | barrier (kcal/mol) | reaction energy (kcal/mol) | kind |
|---|---|---|---|
| COCCC1(OC(C)=O)OC=NO1 | 17.1 | -31.6 | [3+2] cycloaddition |
| COCCC(=O)OC1(C)OC=NO1 | 17.8 | -32.3 | [3+2] cycloaddition |
| COCCC(=O)O/N=C\OC(C)=O | 40.4 | -31.9 |  |

---

Reactions of C#[N+][O-].CC(=O)OC(C)=O

| product | barrier (kcal/mol) | reaction energy (kcal/mol) | kind |
|---|---|---|---|
| CC(=O)OC1(C)OC=NO1 | 16.9 | -32.4 | [3+2] cycloaddition |
| CC(=O)O/C=N\OC(C)=O | 27.7 | -31.9 |  |